Computed reactions, easiest found (gas phase, no zero-point energy; products apart; closed-shell steps only; machine-learned potential, ±3 kJ/mol)

reaction, barrier, reaction energy (kJ/mol)
CS(=O)c1cccc(CCl)c1 -> [CH2-][S+](O)c1cccc(CCl)c1 | 214 | 123
CS(=O)c1cccc(CCl)c1 -> [CH2-][S+]1OC2CC=C(CCl)C=C21 | 498 | 260
O=C(O)c1cccc(CCl)c1 -> C=C1C=CC(Cl)C(C(=O)O)=C1 | 301 | 110
O=C(O)c1cccc(CCl)c1 -> ClCc1ccccc1.O=C=O | 313 | -11